Easiest reactions found, calculated (gas phase, no zero-point energy; relative to the pair in contact; products in contact; closed-shell steps only; ±0.5 kcal/mol)

Reactions of C=C=CC1CO1.[Cl-]
→ C=C=CC([O-])CCl: activation energy 16 kcal/mol; ΔE 10 kcal/mol
→ [CH2-]/C(Cl)=C\C1CO1: activation energy 22 kcal/mol; ΔE 20 kcal/mol  (addition)
→ C=C(Cl)/C=C/C[O-]: activation energy 22 kcal/mol; ΔE 4 kcal/mol

---

Reactions of C=C=CS.C=[NH2+]
→ C=C(C=S)C[NH3+]: activation energy 2 kcal/mol; ΔE -42 kcal/mol  (addition)
→ C#CC(S)C[NH3+]: activation energy 20 kcal/mol; ΔE -20 kcal/mol  (addition)
→ C=C1[NH2+]CC1S: activation energy 23 kcal/mol; ΔE -24 kcal/mol  ([2+2] cycloaddition)

---

Reactions of C=C=CC(F)(F)F.[C-]#N
→ C#N.[CH2-]C#CC(F)(F)F: activation energy 9 kcal/mol; ΔE 6 kcal/mol  (hydrogen transfer between molecules)
→ C#N.[CH-]=C=CC(F)(F)F: activation energy 10 kcal/mol; ΔE 7 kcal/mol  (hydrogen transfer between molecules)
→ [CH2-]/C(C#N)=C\C(F)(F)F: activation energy 13 kcal/mol; ΔE -28 kcal/mol  (addition)
→ C=[C-]C(C#N)C(F)(F)F: activation energy 18 kcal/mol; ΔE 4 kcal/mol  (addition)

---

Reactions of C=C=CCC=C.[Cl-]
→ C=CC/C=C(\[CH2-])Cl: activation energy 28 kcal/mol; ΔE 25 kcal/mol  (addition)
→ C#C[CH2-].C=CCCl: activation energy 63 kcal/mol; ΔE 57 kcal/mol  (substitution at carbon)

---

Reactions of C=C=CC=C.C[S-]
→ C=C[CH-]C(=C)SC: activation energy 11 kcal/mol; ΔE -12 kcal/mol  (addition)
→ C=[C-]/C=C/CSC: activation energy 17 kcal/mol; ΔE 14 kcal/mol  (addition)
→ C=C=CC(C)S[CH2-]: activation energy 33 kcal/mol; ΔE 20 kcal/mol  (addition)

---

Reactions of C=C=CBr.[BH4-]
→ B.C#CC.[Br-]: activation energy 16 kcal/mol; ΔE -22 kcal/mol  (loss of bromide)
→ B.[CH2-]/C=C/Br: activation energy 18 kcal/mol; ΔE 10 kcal/mol  (hydrogen transfer between molecules)
→ B.[CH2-]/C=C\Br: activation energy 18 kcal/mol; ΔE 17 kcal/mol  (hydrogen transfer between molecules)

---

Reactions of C=C=CC#N.[C-]#N
→ C#N.C=C=[C-]C#N: activation energy 5 kcal/mol; ΔE 1 kcal/mol  (hydrogen transfer between molecules)
→ C#C[CH-]C#N.C#N: activation energy 8 kcal/mol; ΔE 3 kcal/mol  (hydrogen transfer between molecules)
→ C=C(C#N)[CH-]C#N: activation energy 10 kcal/mol; ΔE -35 kcal/mol  (addition)
→ C=[C-]C(C#N)C#N: activation energy 19 kcal/mol; ΔE 8 kcal/mol  (addition)

---

Reactions of C=C=CS(C)(=O)=O.[Cl-]
→ C=C(Cl)C=S(C)(=O)[O-]: activation energy 12 kcal/mol; ΔE 6 kcal/mol  (addition)
→ C=C=CS(=O)[O-].CCl: activation energy 38 kcal/mol; ΔE 20 kcal/mol  (substitution at carbon)
→ C=C=CCl.CS(=O)[O-]: activation energy 52 kcal/mol; ΔE 30 kcal/mol  (substitution at carbon)

---

Reactions of C=C=CP(C)C.[Cl-]
→ [CH2-]/C(Cl)=C\P(C)C: activation energy 22 kcal/mol; ΔE 19 kcal/mol  (addition)
→ [CH2-]/C(Cl)=C/P(C)C: activation energy 23 kcal/mol; ΔE 21 kcal/mol  (addition)
→ CC#CP(C)C.[Cl-]: activation energy 40 kcal/mol; ΔE -2 kcal/mol  (hydrogen shift, carried by another molecule)
→ C=[C-]/C=P\C.CCl: activation energy 52 kcal/mol; ΔE 46 kcal/mol  (substitution at carbon)
→ C=[C-]/C=P/C.CCl: activation energy 55 kcal/mol; ΔE 49 kcal/mol  (substitution at carbon)
→ C#C[CH2-].CP(C)Cl: activation energy 68 kcal/mol; ΔE 42 kcal/mol  (substitution at phosphorus)

---

Reactions of C=C=C.O=P([O-])(O)O
→ C=C(C)OP(=O)([O-])O: activation energy 23 kcal/mol; ΔE -26 kcal/mol  (addition)

---

Reactions of C=C=C.[Br-]
→ C#CC.[Br-]: activation energy 56 kcal/mol; ΔE -2 kcal/mol  (hydrogen shift, carried by another molecule)

---

Reactions of C=C=CS(C)=O.C[S-]
→ C=C(/C=S(\C)[O-])SC: activation energy 4 kcal/mol; ΔE -17 kcal/mol  (addition)
→ C=C(/C=S(/C)[O-])SC: activation energy 6 kcal/mol; ΔE -16 kcal/mol  (addition)
→ CS.[CH-]=C=CS(C)=O: activation energy 14 kcal/mol; ΔE 10 kcal/mol  (hydrogen transfer between molecules)
→ CSC/[C-]=C/S(C)=O: activation energy 16 kcal/mol; ΔE 11 kcal/mol  (addition)
→ C=[C-]C(SC)S(C)=O: activation energy 16 kcal/mol; ΔE 16 kcal/mol  (addition)
→ C=C=CS[O-].CSC: activation energy 27 kcal/mol; ΔE -5 kcal/mol  (substitution at carbon)